Computed reactions, easiest found (electronic energies, gas phase; reactants and products apart; closed-shell steps only; machine-learned potential)

reaction, barrier, reaction energy (kcal/mol)
C=C(C)SC(Cl)CO>>CC(C)=S.O/C=C\Cl,51 ± 1,14 ± 1
C=C(C)SC(Cl)CO>>CC(C)=S.O/C=C/Cl,51 ± 1,19 ± 1
C=C(C)SC(Cl)CO>>C=C(C)S/C=C/O.Cl,52 ± 1,15 ± 1
C=C(C)SC(Cl)CO>>C=C(C)SC(=C)Cl.O,71 ± 1,12 ± 1
C=C(C)SC(Cl)CO>>C=C(C)OCC(S)Cl,74 ± 1,4 ± 1
C=C(C)SC(Cl)CO>>C[C@@H]1COC[C@@H](Cl)S1,75 ± 1,-11 ± 1
C=C(C)SC(Cl)CO>>C=C=C.OCC(S)Cl,85 ± 1,37 ± 1
C=C(C)SC(Cl)CO>>C=C(C)SCCl.C=O,105 ± 1,22 ± 1
CN(O)C(CF)C(=O)OCO>>C=O.CN(O)C(CF)C(=O)O,25 ± 1,18 ± 1
CN(O)C(CF)C(=O)OCO>>CN=O.OCO/C(O)=C/CF,55 ± 1,45 ± 1
CN(O)C(CF)C(=O)OCO>>C/N=C(/CF)C(=O)OCO.O,58 ± 1,-22 ± 1
CN(O)C(CF)C(=O)OCO>>C/N=C\CF.O=C(O)OCO,59 ± 1,-24 ± 1
CN(O)C(CF)C(=O)OCO>>CN1OC(=O)C1CF.OCO,60 ± 1,21 ± 1
CN(O)C(CF)C(=O)OCO>>C=NC(CF)C(=O)OCO.O,65 ± 1,-22 ± 1
CCCSC(=C=CP)C1=CB1>>C=CC.P/C=C/C(=S)C1=CB1,41 ± 1,8 ± 1
CCCSC(=C=CP)C1=CB1>>C=CC.P/C=C\C(=S)C1=CB1,42 ± 1,9 ± 1
CCCSC(=C=CP)C1=CB1>>CCCS/C(=C\C=P)C1=CB1,45 ± 1,-17 ± 1
CCCSC(=C=CP)C1=CB1>>CCC=S.PCC#CC1=CB1,45 ± 1,23 ± 1
CCCSC(=C=CP)C1=CB1>>CCCS/C(=C/C=P)C1=CB1,46 ± 1,-16 ± 1
CCCSC(=C=CP)C1=CB1>>CCCSC1=C(C=P)C12BC2,49 ± 1,33 ± 1
C=NC1NN1C.Nn1ccoc1=S>>CN1N/C1=N/CC1CN(N)C(=S)O1,43 ± 1,-20 ± 1
C=NC1NN1C.Nn1ccoc1=S>>CN1N/C1=N\CC1COC(=S)N1N,44 ± 1,-21 ± 1
C=NC1NN1C.Nn1ccoc1=S>>CN1N/C1=N/CC1COC(=S)N1N,45 ± 1,-20 ± 1
BCCSC(NC)C(=C)C>>BC[C@@]1(C)CCS[C@@H]1NC,19 ± 1,-19 ± 1
BCCSC(NC)C(=C)C>>BCC=S.CNC=C(C)C,37 ± 1,20 ± 1
BCCSC(NC)C(=C)C>>BCCS.C=C(C)/C=N/C,43 ± 1,14 ± 1
BCCSC(NC)C(=C)C>>BCC[NH+](C)C([S-])C(=C)C,72 ± 1,22 ± 1
BCCSC(NC)C(=C)C>>BCCSC1N(C)C1(C)C,78 ± 1,11 ± 1
CSC(Cc1ccc(N)cc1)C(=O)O>>CSC(CC1=CCC(=N)C=C1)C(=O)O,82 ± 1,28 ± 1
COC(C)OC(C)(C)[SiH3]>>COC(C)O[SiH2]C(C)C,53 ± 1,-41 ± 1
C=CC(=C=O)C(O)NSCC>>CC=C=C=O.CCSNC=O,45 ± 1,17 ± 1
C=CC(=C=O)C(O)NSCC>>C=CC=C=O.CCSNC=O,52 ± 1,3 ± 1
C=CC(=C=O)C(O)NSCC>>C=CC(=C=O)/C=N\SCC.O,55 ± 1,8 ± 1
C=CC(=C=O)C(O)NSCC>>C=CC(=C=O)/C=N/SCC.O,55 ± 1,8 ± 1
C=CC(=C=O)C(O)NSCC>>C/C=C1/C(=O)C1(O)NSCC,67 ± 1,32 ± 1
CC(=O)CC(CO)C(=O)O>>C[C@@]1(O)C[C@@H](C(=O)O)CO1,43 ± 1,-3 ± 1
CC(=O)CC(CO)C(=O)O>>C[C@@]1(O)C[C@H](CO)C(=O)O1,49 ± 1,-1 ± 1
CC(=O)CC(CO)C(=O)O>>C=O.CC(=O)CC=C(O)O,49 ± 1,45 ± 1
CC(=O)CC(CO)C(=O)O>>CC1=CC(CO)C(O)(O)O1,54 ± 1,18 ± 1
CC(=O)CC(CO)C(=O)O>>C=C1CC(CO)C(O)(O)O1,56 ± 1,20 ± 1
CC(=O)CC(CO)C(=O)O>>C=C(CC(C)=O)C(=O)O.O,59 ± 1,13 ± 1
CC(=O)CC(CO)C(=O)O>>CC(=O)CC1COC1(O)O,61 ± 1,23 ± 1
CC(=O)CC(CO)C(=O)O>>C=C(O)CC(CO)C(=O)O,70 ± 1,13 ± 1
CC(=O)CC(CO)C(=O)O>>CC(=O)CCCO.O=C=O,77 ± 1,-3 ± 1
CC(=O)CC(CO)C(=O)O>>C=O.CC(=O)CCC(=O)O,95 ± 1,20 ± 1
C=C(OC)P(C)C>>CCC(=O)P(C)C,73 ± 1,-20 ± 1
C=C(OC)P(C)C>>COC1(C)CP1C,75 ± 1,5 ± 1
C=C(OC)P(C)C>>CP(C)C1CCO1,83 ± 1,5 ± 1
C=C(NC)C(C)=C=O>>C/N=C(/C)C(C)=C=O,58 ± 1,-2 ± 1
C=C(NC)C(C)=C=O>>CN/C(C)=C1/CC1=O,61 ± 1,21 ± 1
C=C(NC)C(C)=C=O>>C/N=C1\CC(=O)C1C,67 ± 1,-1 ± 1
C=C(NC)C(C)=C=O>>[CH2-][NH+]1C(=O)C(C)=C1C,73 ± 1,59 ± 1
CC(C)NC1=COO1.S=NC#CS>>CC(C)/N=C1/COO1.S=[NH+]C#C[S-],-1 ± 2,-25 ± 2
CC(C)NC1=COO1.S=NC#CS>>CC(C)[NH+](C(S)=C=N[S-])C1=COO1,11 ± 2,-2 ± 2